[1,3] hydrogen shift: 6 computed examples (gas phase, no zero-point energy; closed-shell steps only)

(barrier, reaction energy; kJ/mol)
- CC1C=CC(=O)CO1 → CC1C=C=C(O)CO1: 313 ± 1, 210 ± 1
- N=N[SiH2]C=C=O → N/N=[SiH]/C=C=O: 217 ± 2, 56 ± 2
- CCC(C)N[N+](=O)[O-] → CCC(C)/N=[N+](\[O-])O: 159 ± 2, 32 ± 2
- CCCCC(C)P(C)(C)=O → C=P(C)(O)C(C)CCCC: 237 ± 3, 155 ± 3
- N#C[SiH2]/C(O)=C\N → N#C[SiH2]C(=O)CN: 268 ± 2, -11 ± 2
- C#CCN/C(O)=C(\N)C=O → C#CC[NH2+]C(=O)/C(N)=C/[O-]: 156 ± 3, 43 ± 3